Lowest calculated barriers found (gas phase, no zero-point energy; reactants and products apart; closed-shell steps only; from a machine-learned potential)

Reactant: O=C=C1CONC=C1Cl
Product: C=O.N=CC(Cl)=C=C=O
Barrier: 1.11 ± 0.03 eV
Reaction energy: +0.23 ± 0.03 eV

Reactant: O=C=C1CONC=C1Cl
Product: O=CC1=C(Cl)C=NOC1
Barrier: 2.86 ± 0.03 eV
Reaction energy: -0.53 ± 0.03 eV

Reactant: C=CC1=CNC1.ClC1CONS1
Product: C=C[C@]12CN[C@H]1NS[C@@H](Cl)CO2
Barrier: 1.58 ± 0.09 eV
Reaction energy: -2.70 ± 0.04 eV

Reactant: C=CC1=CNC1.ClC1CONS1
Product: C/C=C1\CN[C@H]1[C@]1(Cl)CONS1
Barrier: 2.08 ± 0.09 eV
Reaction energy: -1.22 ± 0.04 eV

Reactant: C=CC1=CNC1.ClC1CONS1
Product: C/C=C1/CN[C@H]1[C@@H]1ONS[C@@H]1Cl
Barrier: 2.26 ± 0.09 eV
Reaction energy: -1.11 ± 0.04 eV

Reactant: CN[C@](C)(C#N)[C@H](N)O
Product: CNC(C)(C#N)C=O.N
Barrier: 1.83 ± 0.03 eV
Reaction energy: +0.65 ± 0.03 eV

Reactant: CN[C@](C)(C#N)[C@H](N)O
Product: CNC(C)=C=N.NC=O
Barrier: 1.97 ± 0.03 eV
Reaction energy: +1.31 ± 0.03 eV

Reactant: CN[C@](C)(C#N)[C@H](N)O
Product: CNC(C)(C#N)C=N.O
Barrier: 2.50 ± 0.03 eV
Reaction energy: +0.73 ± 0.03 eV

Reactant: CN[C@](C)(C#N)[C@H](N)O
Product: CNC(C)=C=N.N=CO
Barrier: 2.55 ± 0.03 eV
Reaction energy: +1.78 ± 0.03 eV

Reactant: O=C=NOc1nsso[nH]1.OC#CC1=NC1
Product: O=C=C(C(=O)NOc1nsso[nH]1)C1=NC1
Barrier: 0.48 ± 0.05 eV
Reaction energy: -3.00 ± 0.05 eV

Reactant: N[C@H]1C[C@@H](O)CN1
Product: N.OC1CC=NC1
Barrier: 2.41 ± 0.02 eV
Reaction energy: +0.50 ± 0.02 eV

Reactant: N[C@H]1C[C@@H](O)CN1
Product: N=CCC(O)CN
Barrier: 3.28 ± 0.02 eV
Reaction energy: +0.51 ± 0.02 eV

Reactant: N[C@H]1C[C@@H](O)CN1
Product: C=NC(N)C[CH-][OH2+]
Barrier: 4.21 ± 0.02 eV
Reaction energy: +3.88 ± 0.02 eV

Reactant: C=C(S)CO.COC(F)CP
Product: CO[C@H](F)CP[C@](C)(S)CO
Barrier: 1.99 ± 0.03 eV
Reaction energy: -1.14 ± 0.03 eV

Reactant: C=C(S)CO.COC(F)CP
Product: CO[C@H](F)CPC[C@@H](S)CO
Barrier: 2.12 ± 0.03 eV
Reaction energy: -1.03 ± 0.03 eV

Reactant: C=C(S)CO.COC(F)CP
Product: CO[C@H](CP)[C@](S)(CO)CF
Barrier: 3.22 ± 0.09 eV
Reaction energy: -0.51 ± 0.03 eV

Reactant: C=C(S)CO.COC(F)CP
Product: CO[C@H](F)[C@@H](P)[C@@](C)(S)CO
Barrier: 3.83 ± 0.03 eV
Reaction energy: -0.89 ± 0.03 eV

Reactant: C=C(C)/N=C/CCC
Product: CCCC1CC(C)=N1
Barrier: 1.64 ± 0.02 eV
Reaction energy: +0.12 ± 0.02 eV

Reactant: CC(Br)C(N)=O.OPCCS
Product: C[C@H](Br)[C@@](N)(O)OPCCS
Barrier: 1.47 ± 0.03 eV
Reaction energy: +0.18 ± 0.03 eV

Reactant: CC(Br)C(N)=O.OPCCS
Product: C[C@H](Br)[C@](N)(O)P(O)CCS
Barrier: 1.97 ± 0.03 eV
Reaction energy: -0.07 ± 0.03 eV